Easiest reactions found, calculated (gas phase, electronic energies; relative to separate molecules; products in contact; closed-shell steps only; machine-learned potential, ±0.8 kcal/mol)

Reactions of CC(=O)/C=C/CN.CN(C)C
* C/C([O-])=C/CCN.C=[N+](C)C, barrier 45 kcal/mol   reaction energy +35 kcal/mol
Reactions of C=CC(=O)CS(C)=O.CN(C)C
* C=CC(O)(CN(C)C)CS(C)=O, barrier 80 kcal/mol   reaction energy -11 kcal/mol
Reactions of C=CC(=O)CC(=O)OC.CN(C)C
* COC(=O)C/C(O)=C/CCN(C)C, barrier 53 kcal/mol   reaction energy -17 kcal/mol
Reactions of C=CC(=O)C[SiH3].CN(C)C
* CN(C)CCCC(=O)C[SiH3], barrier 59 kcal/mol   reaction energy -24 kcal/mol
Reactions of C=CC(=O)Cc1cccs1.CN(C)C
* CN(C)CC/C=C(\O)Cc1cccs1, barrier 51 kcal/mol   reaction energy -13 kcal/mol
Reactions of C=CC(=O)CC(=C)C.CP(C)C
* C=C(C)C/C(O)=C/CCP(C)C, barrier 51 kcal/mol   reaction energy -13 kcal/mol
Reactions of C#C/C=C\C(C)=O.CP(C)C
* CP(C)(C)=CC1C=CC(=O)C1, barrier 72 kcal/mol   reaction energy -27 kcal/mol
Reactions of C=CC(=O)CC(C)=O.CP(C)C
* CC(=O)C/C(O)=C/CCP(C)C, barrier 52 kcal/mol   reaction energy -13 kcal/mol
* CC(=O)CC(=O)CCCP(C)C, barrier 75 kcal/mol   reaction energy -22 kcal/mol
* C=CC(C)(CC(C)=O)OP(C)C, barrier 84 kcal/mol   reaction energy -16 kcal/mol